Lowest calculated barriers found (gas phase, no zero-point energy; relative to separate molecules; products in contact)

reaction, reaction energy, barrier (kcal/mol)
C=C/N=C/C(C)C>>CC(C)C1CC=N1  7 ± 1  40 ± 1
C=C/N=C/C(C)C>>C/C=N/[C@H]1C[C@@H]1C  7 ± 1  90 ± 1
O=C(Br)[C@]1(Cl)C[C@]12CNC2=S>>O=C(Br)[C@]1(Cl)C[C@]12CN=C2S  12 ± 1  49 ± 1
C=C1CNC(=N)OC1F>>C=C1CN=C(N)OC1F  -5 ± 1  47 ± 1
C=C1CNC(=N)OC1F>>O=C1NCC(=CF)CN1  -15 ± 1  51 ± 1
C=C1CNC(=N)OC1F>>C=C(CNC#N)C(O)F  10 ± 1  58 ± 1
C=C1CNC(=N)OC1F>>C=C(C=O)CNC(=N)F  1 ± 1  59 ± 1
C=C1CNC(=N)OC1F>>C=C(CN=C=N)C(O)F  12 ± 1  64 ± 1
C=C1CNC(=N)OC1F>>C=C(CN)C(F)OC#N  24 ± 1  70 ± 1
C=C1CNC(=N)OC1F>>C=C1CNC(=O)NC1F  -23 ± 1  79 ± 2
C=C1CNC(=N)OC1F>>C[C@]12CN1C(=N)O[C@@H]2F  9 ± 1  81 ± 1
C=C1CNC(=N)OC1F>>C[C@]12CN1C(=N)O[C@H]2F  11 ± 1  85 ± 1
CN(S)C1=C(CCl)OC1(C)S>>C/C(S)=C(\C(=O)CCl)N(C)S  -22 ± 1  18 ± 1
CN(S)C1=C(CCl)OC1(C)S>>CC(=S)/C(=C(\O)CCl)N(C)S  -18 ± 1  32 ± 1
CN(S)C1=C(CCl)OC1(C)S>>CC(=S)C(C(=O)CCl)N(C)S  -21 ± 1  41 ± 1
CN(S)C1=C(CCl)OC1(C)S>>CN(S)[C@]12S[C@@]1(C)O[C@@H]2CCl  -5 ± 1  45 ± 1
C/C(CF)=N/[OH2+]>>C[N+]#CCF.O  -40 ± 1  17 ± 1
C/C(CF)=N/[OH2+]>>C=C(C)N=[OH+].F  17 ± 1  25 ± 1
C/C(CF)=N/[OH2+]>>FCC1=[NH+]C1.O  -20 ± 1  29 ± 1
C/C(CF)=N/[OH2+]>>C/C(CF)=[NH+]/O  -22 ± 1  37 ± 1
F/C=C\C(=S)S.Fc1ccc(Cl)o1>>F/C=C\[C@]1(S)S[C@]2(Cl)C=C[C@@]1(F)O2  -9 ± 1  18 ± 1
F/C=C\C(=S)S.Fc1ccc(Cl)o1>>F[C@H]1[C@@H](C(=S)S)[C@@]2(Cl)C=C[C@]1(F)O2  -21 ± 1  18 ± 1
F/C=C\C(=S)S.Fc1ccc(Cl)o1>>FC1=C[C@H]2SC(S)=C[C@@H](F)[C@@]2(Cl)O1  -28 ± 1  22 ± 1
F/C=C\C(=S)S.Fc1ccc(Cl)o1>>F/C=C\C(=S)S[C@H]1C=C(Cl)O[C@@H]1F  -16 ± 1  29 ± 1
F/C=C\C(=S)S.Fc1ccc(Cl)o1>>F/C=C\C(=S)SC1(Cl)CC=C(F)O1  -9 ± 1  30 ± 1
CCC(O)N=O.Cn1nc(Br)c(=S)s1>>CC/C(O)=N\OSC1SN(C)N=C1Br  -9 ± 1  39 ± 1
CCC(O)N=O.Cn1nc(Br)c(=S)s1>>CC[C@H](N=O)OS[C@@H]1SN(C)N=C1Br  15 ± 1  70 ± 1
CCC(O)N=O.Cn1nc(Br)c(=S)s1>>CC[C@H](N=O)OS[C@H]1SN(C)N=C1Br  16 ± 1  70 ± 1
C=C(C)CC(C)/C=C\O>>C[C@H]1C[C@H](C)[C@H](C=O)C1  -22 ± 1  45 ± 1